Computed activation energies (gas phase, no zero-point energy; closed-shell steps only; from a machine-learned potential)

reactant: C=C[C@H]1C=NO[C@@]1(N)C=O
product: C=CC(/C=N\O)C(=N)C=O
barrier: 48.0 ± 2.1 kcal/mol

reactant: C=C[C@H]1C=NO[C@@]1(N)C=O
product: C=CC(CN=O)C(=N)C=O
barrier: 59.6 ± 0.7 kcal/mol

reactant: C=C[C@H]1C=NO[C@@]1(N)C=O
product: C=C[C@H]1[C]NO[C@@]1(N)C=O
barrier: 77.3 ± 0.7 kcal/mol